[1,4] hydrogen shift: 10 computed examples (gas phase, electronic energies; closed-shell steps only; machine-learned potential)

barrier, reaction energy in kcal/mol
C=C1C=C(C)C=CN1O>>Cc1cc[n+]([O-])c(C)c1  14.4 ± 0.6  -23.5 ± 0.6
CN(C)C1C=C1C(N)=O>>C=[N+](C)C1C/C1=C(\N)[O-]  41.0 ± 0.6  +23.1 ± 0.6
COC(=O)C1C=C1S(C)=O>>COC(=O)C1[C-]=C1[S+](C)O  51.3 ± 0.7  +48.3 ± 0.7
C=C1NC(=O)C1(F)S>>C=C1[NH+]=C(O)C1(F)[S-]  37.8 ± 0.6  +34.2 ± 0.6
CS(=O)C1=CC1CC(=O)O>>C[S+](O)C1=C[C-]1CC(=O)O  59.3 ± 0.7  +31.7 ± 0.7
C=C(Br)C1=CC=C=C1OC>>C=[O+][c-]1cccc1C(=C)Br  17.0 ± 2.1  -29.0 ± 2.1
O=C(O)CSCC(F)F>>O=C([O-])C[SH+]CC(F)F  50.5 ± 0.6  +50.0 ± 0.6
CC[SiH2]O/C(C)=C(/C)O>>CC/[SiH]=[O+]\[C-](C)C(C)O  62.1 ± 0.7  +53.6 ± 2.1
CC(=O)/N=C(\C)NS>>CC(=O)N/C(C)=[NH+]\[S-]  12.9 ± 0.6  -2.2 ± 0.6
CNC(=C=O)N(C)C>>C=[NH+]/C(=C/[O-])N(C)C  31.1 ± 0.6  +7.2 ± 0.7